Computed reactions and barriers (gas phase, electronic energies; relative to separate molecules; closed-shell steps only; ±0.4 kcal/mol)

reactant: O[OH:3].SC[C:1]#[N:2]
product: O[O:3][C:1](CS)=[NH:2]
bonds: broken O3-H4; formed C1-O3, N2-H4
reaction energy: -16.9 kcal/mol
barrier: 47.5 kcal/mol